Computed reactions, easiest found (gas phase, electronic energies; products apart; closed-shell steps only; ±1.8 kJ/mol)

reactant: CC[C@@](C)([C@@H](C)ON)N(C)C
product: C=CC(C)(CC)N(C)C.NO
barrier: 289 kJ/mol
reaction energy: 62 kJ/mol

reactant: C/N=C1/O[C@@H](C)OC[C@H]1C
product: C=COCC(C)C(=O)NC
barrier: 228 kJ/mol
reaction energy: -20 kJ/mol

reactant: C=C=C(CO)C1(C=C)CO1
product: C=CC1(C#CC)CO1.C=O
barrier: 180 kJ/mol
reaction energy: 75 kJ/mol

reactant: C=C=C(CO)C1(C=C)CO1
product: C=CC(=O)CCC#CCO
barrier: 246 kJ/mol
reaction energy: -108 kJ/mol

reactant: C=C=C(CO)C1(C=C)CO1
product: C=C=C1CO[C@@H](C)[C@@]12CO2
barrier: 248 kJ/mol
reaction energy: -49 kJ/mol

reactant: C=C=C(CO)C1(C=C)CO1
product: C=CC1(C2=C(C)OC2)CO1
barrier: 333 kJ/mol
reaction energy: -18 kJ/mol

reactant: ON[C]C1=CC1
product: [O-]/[NH+]=C/C1=CC1
barrier: 117 kJ/mol
reaction energy: -123 kJ/mol

reactant: ON[C]C1=CC1
product: CC=C=C=NO
barrier: 143 kJ/mol
reaction energy: -179 kJ/mol

reactant: ON[C]C1=CC1
product: ON=C=C1CC1
barrier: 184 kJ/mol
reaction energy: -145 kJ/mol